Isomers, calculated energies in kcal/mol (gas phase, no zero-point energy; best shapes found; from a machine-learned potential, ±0.6 kcal/mol)

CNC1=CNC=C(C)C1 < C/N=C1\C[C@@H](C)[C@H]2N[C@@H]12 < CN[C@@]12C=NC[C@]1(C)C2 < CN[C@@]12CN=C[C@]1(C)C2
0.0, 12.1, 12.5, 12.9

C=C1NCC1(C)CC(=O)O < C=C(O)OCC1=C(C)CN1 < C=C(O)O/C=C1\[NH2+]C[C-]1C
0.0, 41.4, 87.8